Computed reactions, easiest found (gas phase, no zero-point energy; reactants and products apart; closed-shell steps only; ±0.6 kcal/mol)

{
  "reactant": "CC1(N)OC=C(O)O1",
  "reactions_kcal_mol": [
    {
      "product": "CC(=[NH2+])O/C=C(\\[O-])O",
      "reaction_energy": 7,
      "barrier": 16,
      "type": "ring opening"
    }
  ]
}
{
  "reactant": "CS(=O)(=O)/C=C/CCl.Cl",
  "reactions_kcal_mol": [
    {
      "product": "CS(=O)(O)=CC(Cl)CCl",
      "reaction_energy": 22,
      "barrier": 22,
      "type": "addition"
    },
    {
      "product": "CS(=O)(=O)C(Cl)CCCl",
      "reaction_energy": -18,
      "barrier": 52,
      "type": "addition"
    }
  ]
}
{
  "reactant": "CCC(F)=C(C)C",
  "reactions_kcal_mol": [
    {
      "product": "CC=C=C(C)C.F",
      "reaction_energy": 26,
      "barrier": 70,
      "type": "loss of hydrogen fluoride"
    },
    {
      "product": "C/C=C(\\F)C(C)C",
      "reaction_energy": 0,
      "barrier": 83,
      "type": "[1,3] hydrogen shift"
    },
    {
      "product": "CCC1=C(C)C1.F",
      "reaction_energy": 44,
      "barrier": 92,
      "type": "loss of hydrogen fluoride"
    }
  ]
}